Partners for Cl[SiH2]Oc1ccccc1: lowest computed barriers found (electronic energies, gas phase; reactants and products apart; ±0.9 kcal/mol)

| partner | products | barrier (kcal/mol) | reaction energy (kcal/mol) |
|---|---|---|---|
| methylborane | CBC1C=CC(O[SiH2]Cl)=CC1 | 17.5 | 2.7 |
| phosphaethene | Cl[SiH2]O[C@@]12C=C[C@@H](C=C1)PC2 | 20.8 | -6.2 |
| formonitrile oxide | Cl[SiH2]OC1=CC=C[C@H]2ON=C[C@@H]12 | 21.0 | -12.4 |
| boron trifluoride | FBF.F[SiH](Cl)Oc1ccccc1 | 24.3 | -5.2 |
| cyclopentadiene | Cl[Si@H](Oc1ccccc1)[C@H]1C=CCC1 | 28.0 | -29.2 |
| formic acid | OCO[SiH](Cl)Oc1ccccc1 | 31.3 | -32.5 |
| 2-methoxybutadiene | C/C=C(\C[SiH](Cl)Oc1ccccc1)OC | 32.4 | -34.6 |
| furan | Cl[Si@H](Oc1ccccc1)[C@H]1C=CCO1 | 34.5 | -8.4 |
| N,N-dimethylvinylamine | CN(C)[C@H]1C[C@@H]2C=C[C@H]1C(O[SiH2]Cl)=C2 | 36.3 | 6.8 |
| hydrogen chloride | Cl[SiH](Cl)Oc1ccccc1.[H][H] | 36.6 | -19.8 |
| methyl vinyl ether | CO[C@H]1C[C@@H]2C=C[C@H]1C(O[SiH2]Cl)=C2 | 37.5 | 3.0 |
| hydrogen sulfide | S[SiH](Cl)Oc1ccccc1.[H][H] | 48.1 | -10.5 |